Easiest reactions found, calculated (gas phase, electronic energies; relative to separate molecules; machine-learned potential, ±3 kJ/mol)

CN.N#C/C=C\C1CCC1

| product | barrier (kJ/mol) | reaction energy (kJ/mol) |
|---|---|---|
| CNC(CC#N)C1CCC1 | 164 | -78 |
| CNC(=N)/C=C\C1CCC1 | 217 | -45 |
| CNC(C#N)CC1CCC1 | 238 | -71 |

CN.CN(C)/C=C\C#N

| product | barrier (kJ/mol) | reaction energy (kJ/mol) |
|---|---|---|
| CNC(CC#N)N(C)C | 184 | -50 |
| CNC(=N)/C=C\N(C)C | 227 | -35 |
| CNC(C#N)CN(C)C | 247 | -42 |
| CN(C)/C=C\C(=N)CN | 403 | -16 |

CC(C)(C)/C=C\C#N.CN

| product | barrier (kJ/mol) | reaction energy (kJ/mol) |
|---|---|---|
| CNC(=N)/C=C\C(C)(C)C | 217 | -40 |

CN.N#C/C=C/C#N

| product | barrier (kJ/mol) | reaction energy (kJ/mol) |
|---|---|---|
| CNC(C#N)CC#N | 156 | -81 |
| CNC(C#N)C=C=N | 172 | +29 |
| CNC(=N)/C=C/C#N | 193 | -76 |